Easiest reactions found, calculated (electronic energies, gas phase; products apart; closed-shell steps only; from a machine-learned potential, ±3 kJ/mol)

From C[C@H]1CCCC(=O)[Si@@H]1C

| product | reaction energy (kJ/mol) | barrier (kJ/mol) |
|---|---|---|
| C[C@H]1CCC[Si@@H]1C.[C-]#[O+] | 9 | 228 |
| C[C@H]1CCC=C(O)[Si@@H]1C | 18 | 280 |
| C=C[C@H](C)[Si@@H](C)C(=C)O | 99 | 285 |
| C=CC[C@H](C)[Si@@H](C)C=O | 116 | 292 |
| CCCC(C)[Si](C)=C=O | 133 | 343 |

* * *

From C=C(C)C/N=C(\C)CN

| product | reaction energy (kJ/mol) | barrier (kJ/mol) |
|---|---|---|
| C=C(C)CNC1(C)CN1 | 66 | 243 |
| C=C1CNC(C)(CN)C1 | -37 | 266 |

* * *

From CC1=C=C(O)COC1C

| product | reaction energy (kJ/mol) | barrier (kJ/mol) |
|---|---|---|
| CC1=CC(=O)COC1C | -207 | 100 |
| C/C=C(/C)C#CO.C=O | 74 | 175 |